Easiest reactions found, calculated (electronic energies, gas phase; relative to separate molecules; from a machine-learned potential, ±9 kJ/mol)

product, barrier, reaction energy (kJ/mol)

**C=CC(=N)OC.COC(S)N=S**
COC(=N)C(C)S/N=C(\S)OC	51	-233  (addition)
C=C=C(NSNC(S)OC)OC	105	-22  (addition)